Calculated relative energies of isomers, kcal/mol (gas phase, no zero-point energy; best shapes found; from a machine-learned potential, ±0.6 kcal/mol)

isomer,energy
CCC1(C)CCCCS1,0.0
C=C(CC)SCCCC,19.9
CC/C(C)=C\CCCS,20.2
CC/C(C)=C/CCCS,20.3
C/C=C(\C)CCCCS,20.5
C=C(CC)CCCCS,21.0
CCC(C)CCCC=S,21.1
C=CCCC(C)(S)CC,21.4